Easiest reactions found, calculated (gas phase, electronic energies; relative to separate molecules; products apart, ions in contact; closed-shell steps only)

# C/N=C(/OCC(N)=O)C(C)O
- CC(O)C(=O)N(C)CC(N)=O: Ea = 53.6 ± 0.8 kcal/mol, reaction energy -20.8 ± 0.8 kcal/mol  ([1,3] shift of a group)
- C/N=C(/O/C=C(\N)O)C(C)O: Ea = 69.5 ± 0.8 kcal/mol, reaction energy +26.6 ± 0.8 kcal/mol  ([1,3] hydrogen shift)
- C/N=C(/OC=C=O)C(C)O.N: Ea = 78.6 ± 0.8 kcal/mol, reaction energy +48.6 ± 0.8 kcal/mol  (loss of ammonia)
- C=N/C(=C\C)OCC(N)=O.O: Ea = 85.7 ± 0.8 kcal/mol, reaction energy +19.2 ± 0.8 kcal/mol  (loss of water)
- C/N=C/OCC(N)=O.CC=O: Ea = 93.9 ± 0.8 kcal/mol, reaction energy +12.8 ± 0.8 kcal/mol  (loss of acetaldehyde)

# CNC/N=C(\C)CO
- C=C(CO)[N-]C[NH2+]C: Ea = 43.5 ± 0.6 kcal/mol, reaction energy +40.7 ± 0.6 kcal/mol  ([1,5] hydrogen shift)
- C=N.C=NC(C)CO: Ea = 53.6 ± 0.6 kcal/mol, reaction energy +22.0 ± 0.6 kcal/mol
- C/C=N\CNC.C=O: Ea = 104.3 ± 0.6 kcal/mol, reaction energy +25.2 ± 0.6 kcal/mol  (loss of formaldehyde)

# C[C@@H]1ON(S)CC[C@H]1Cl
- C[C@H]([O-])[C@H](Cl)CCN=[SH+]: Ea = 46.3 ± 2.1 kcal/mol, reaction energy +44.1 ± 2.1 kcal/mol  (ring opening)
- C[C@H](O)[C@H](Cl)CCN=S: Ea = 49.5 ± 0.6 kcal/mol, reaction energy -8.7 ± 2.1 kcal/mol

# N=NC1(N)CN1.OC/N=C(/O)P
- NC1(N=[NH2+])CN1.OC/N=C(/O)[PH-]: Ea = 22.4 ± 0.9 kcal/mol, reaction energy +15.7 ± 0.9 kcal/mol  (hydrogen transfer between molecules)
- N=NC1(N/C(P)=N/CO)CN1.O: Ea = 52.0 ± 0.8 kcal/mol, reaction energy -0.1 ± 0.8 kcal/mol

# CSC1=CC(O)NC1
- CS/C(=C/C=O)CN: Ea = 39.8 ± 0.6 kcal/mol, reaction energy +5.1 ± 0.6 kcal/mol
- CSC1=CC=NC1.O: Ea = 45.0 ± 0.6 kcal/mol, reaction energy +4.2 ± 0.6 kcal/mol  (loss of water)
- C=C(CNC=O)SC: Ea = 71.5 ± 2.1 kcal/mol, reaction energy -6.0 ± 0.6 kcal/mol
- CS[C@@H]1CN[C@H]2O[C@H]21: Ea = 80.3 ± 0.6 kcal/mol, reaction energy +15.5 ± 0.6 kcal/mol

# O=C1OCC[SiH](S)O1
- OC1=[O+][SiH]([S-])CCO1: Ea = 28.6 ± 0.6 kcal/mol, reaction energy +19.5 ± 0.6 kcal/mol  ([1,5] hydrogen shift)
- O=C=O.OCC[SiH]=S: Ea = 36.4 ± 0.6 kcal/mol, reaction energy +34.5 ± 0.6 kcal/mol  (loss of carbon dioxide)
- O=C1OCC[SiH]([S-])[OH+]1: Ea = 40.9 ± 0.6 kcal/mol, reaction energy +32.6 ± 0.6 kcal/mol  ([1,3] hydrogen shift)
- CCOC(=O)O[SiH]=S: Ea = 54.8 ± 0.6 kcal/mol, reaction energy +17.5 ± 0.6 kcal/mol
- O=COCC[Si](=O)S: Ea = 64.4 ± 0.6 kcal/mol, reaction energy +21.4 ± 0.6 kcal/mol
- C=C[SiH](S)OC(=O)O: Ea = 67.9 ± 0.6 kcal/mol, reaction energy +1.0 ± 0.6 kcal/mol

# C1=CC2NC2=NCN=1
- C=NC(=N)/C=C\C#N: Ea = 12.0 ± 0.6 kcal/mol, reaction energy -63.0 ± 0.6 kcal/mol
- c1cc2c([nH]1)=NCN=2: Ea = 17.3 ± 0.6 kcal/mol, reaction energy -81.9 ± 0.6 kcal/mol  ([1,3] shift of a group)
- C=N[C@@]12N[C@@H]1[C@H]2C#N: Ea = 19.8 ± 0.6 kcal/mol, reaction energy -17.0 ± 0.6 kcal/mol  ([3,3] sigmatropic shift)
- C=NC1=NC1CC#N: Ea = 50.5 ± 0.7 kcal/mol, reaction energy -39.5 ± 0.6 kcal/mol

# CC1=C(CO)CCNS1
- C=C(CO)C(C)=S.C=N: Ea = 47.9 ± 0.7 kcal/mol, reaction energy +28.2 ± 0.6 kcal/mol  (retro-[4+2] cycloaddition)
- C=C1CCNSC1=C.O: Ea = 68.4 ± 0.7 kcal/mol, reaction energy +13.2 ± 0.6 kcal/mol  (loss of water)
- CC(=S)C(CO)CC=N: Ea = 69.1 ± 0.6 kcal/mol, reaction energy +3.6 ± 0.6 kcal/mol
- CC1=[S+]NCCC1C[O-]: Ea = 70.9 ± 0.6 kcal/mol, reaction energy +69.7 ± 2.1 kcal/mol  ([1,3] hydrogen shift)
- C[C@@H]1SNCC[C@]12CO2: Ea = 74.3 ± 0.7 kcal/mol, reaction energy +11.2 ± 0.6 kcal/mol
- C=O.CC1=CCCNS1: Ea = 74.5 ± 2.1 kcal/mol, reaction energy +19.4 ± 0.6 kcal/mol  (loss of formaldehyde)
- C=C/C(CO)=C(/C)SN: Ea = 75.9 ± 0.6 kcal/mol, reaction energy +14.5 ± 0.6 kcal/mol
- C=C(CO)[C-](C)/[S+]=N\C: Ea = 101.2 ± 0.6 kcal/mol, reaction energy +34.6 ± 0.6 kcal/mol